Computed reactions, easiest found (electronic energies, gas phase; products apart; closed-shell steps only; machine-learned potential)

reaction, reaction energy, barrier (kcal/mol)
C/C=C/N(CN)C(=O)C=S>>CC1C=[N+](CN)C([O-])=CS1  7.3 ± 0.7  31.1 ± 0.7
C/C=C/N(CN)C(=O)C=S>>C/C=C/N=C(/O)C=S.C=N  29.6 ± 0.7  37.3 ± 0.7
C/C=C/N(CN)C(=O)C=S>>C=N.CC/C=N\C(=O)C=S  25.4 ± 0.7  50.2 ± 0.7
C/C=C/N(CN)C(=O)C=S>>C#CC.NC/N=C(/O)C=S  44.8 ± 0.7  75.6 ± 0.8
C/C=C1/NO1>>CC1NC1=O  -44.3 ± 0.3  12.9 ± 2.1
C/C=C1/NO1>>C[C@@H]1[C@@H]2ON12  12.4 ± 0.3  70.2 ± 0.4
CNC1(N(C)S)CCC1>>CN=C1CCC1.CNS  15.9 ± 0.6  60.7 ± 0.6